[R]C=O with phosphaethene (addition): computed barriers for 10 substituents R (electronic energies, gas phase; relative to separate molecules; lowest routes found; machine-learned potential, ±0.6 kcal/mol)

R = fluoro: C=P.O=CF → C=POCF

barrier, kcal/mol
C=P.O=CF → C=POCF: 46
C=P.CC(=O)CC=O → C=POCCC(C)=O: 38
C=P.COC(=O)C=O → C=POCC(=O)OC: 38
C=P.CCC=O → C=POCCC: 38
C=P.O=CC(F)(F)F → C=POCC(F)(F)F: 37
C=P.CC(=O)NC=O → C=POCNC(C)=O: 48
C=P.O=CS → C=POCS: 42
C=P.CC(=O)OC=O → C=POCOC(C)=O: 41
C=P.CC=O → C=POCC: 38
C=P.O=COc1ccccc1 → C=POCOc1ccccc1: 45